[1,3] shift of a group, calculated barrier and reaction energy (gas phase, electronic energies; closed-shell steps only; from a machine-learned potential)

(barrier, reaction energy; kcal/mol)
- C=C1OCCC(C)(C)C1(C)F → CC1(C)CCCC(=O)C1(C)F: 80 ± 2, -21 ± 1
- NC(=C=O)C(S)Cl → N/C(=C\S)C(=O)Cl: 20 ± 1, -26 ± 1
- CCOC(C)(N)C#CF → CCOC(F)=C=C(C)N: 47 ± 1, -20 ± 1
- BNP(F)C#CNCO → BNP=C=C(F)NCO: 63 ± 1, 23 ± 1
- CC1=CN(O)CN1 → CC1(O)C=NCN1: 26 ± 1, -41 ± 1
- CN(O)C(=C=N)CF → C/N=C(\CF)C(=N)O: 41 ± 1, -58 ± 1